Loss of nitrogen, calculated barrier and reaction energy (electronic energies, gas phase; products apart; closed-shell steps only)

(barrier, reaction energy; kcal/mol)
- Cl/N=N\[N+]1=CSC[CH-]1 → ClC1N=CCS1.N#N: 9.8 ± 2.1, -124.9 ± 0.6
- CC[C@](C)(N=N)/N=C\[C@H](C)[SiH3] → CC/C(C)=N\CC(C)[SiH3].N#N: 15.8 ± 0.8, -53.9 ± 0.8
- CON(/C=N/S)C(=O)N=N → CON([C]O)/C=N/S.N#N: 21.4 ± 0.7, -16.6 ± 0.7
- C=C1N=NC(Cl)=N1 → N#N.[C-]#[N+]C(=C)Cl: 116.1 ± 0.6, -18.9 ± 0.5